Sigmatropic shift, calculated barrier and reaction energy (gas phase, no zero-point energy; closed-shell steps only; machine-learned potential)

(barrier, reaction energy; kcal/mol)
CS(=O)c1ccc(-c2cccs2)s1>>C[S+]1[C-]=CC(C(=S)c2cccs2)O1  104.9 ± 2.2  64.6 ± 0.9
COc1ccc(S(C)(=O)=O)s1>>COC(=S)C1C=C=S(C)(=O)O1  106.7 ± 2.2  65.9 ± 0.8
C=C(C)c1ccc(S(C)=O)s1>>C=C(C)C(=S)C1C=[C-][S+](C)O1  107.8 ± 2.2  69.9 ± 0.8
C=Cc1ccc(O)s1>>OC(=S)C1C=C=CC1  95.5 ± 0.6  68.5 ± 2.1
C=C(C)c1ccc(S)s1>>CC1=C=CC(C(=S)S)C1  103.8 ± 2.1  76.7 ± 2.1
C=Cc1ccc(S(C)=O)s1>>C=CC(=S)C1C=[C-][S+](C)O1  107.6 ± 2.1  67.7 ± 0.7
CS(=O)c1ccc(C(F)(F)F)s1>>C[S+]1[C-]=CC(C(=S)C(F)(F)F)O1  110.9 ± 2.2  70.9 ± 0.8
CS(=O)c1ccc(Br)s1>>C[S+]1[C-]=CC(C(=S)Br)O1  104.0 ± 2.1  62.1 ± 0.7